Calculated reactions, lowest barriers found (gas phase, electronic energies; products apart, ions in contact; from a machine-learned potential)

# S=C(Br)C1=CC1

| product | barrier (kcal/mol) | reaction energy (kcal/mol) | kind |
|---|---|---|---|
| S=C=C1CC1Br | 40.5 ± 0.4 | -9.9 ± 0.4 | [1,3] shift of a group |
| S=C1[C@@H]2C[C@]12Br | 41.8 ± 0.6 | -4.5 ± 0.4 |  |
| Br.S=C=C1C=C1 | 47.5 ± 0.5 | 34.6 ± 0.5 | loss of hydrogen bromide |
| SC(Br)=C1C=C1 | 52.8 ± 0.4 | 9.6 ± 0.4 | [1,5] hydrogen shift |

---

# NN1CCC1([SiH3])C(=S)Cl

| product | barrier (kcal/mol) | reaction energy (kcal/mol) | kind |
|---|---|---|---|
| [SiH3]NN1CC/C1=C(/S)Cl | 17.9 ± 0.6 | -9.5 ± 0.6 |  |
| N=NCC/C([SiH3])=C(\S)Cl | 18.8 ± 0.6 | -8.1 ± 0.6 |  |
| N/N=C/C/C([SiH3])=C(\S)Cl | 21.7 ± 2.1 | -13.8 ± 0.6 |  |
| C=C([SiH3])C(=S)Cl.C=NN | 27.6 ± 2.1 | 6.9 ± 0.6 | retro-[2+2] cycloaddition |

---

# CC(C)(C)C[CH+]c1ccc(Cl)cc1

| product | barrier (kcal/mol) | reaction energy (kcal/mol) | kind |
|---|---|---|---|
| C.CC(C)=C[CH+]c1ccc(Cl)cc1 | 52.1 ± 0.9 | 2.5 ± 0.9 | loss of methane |

---

# C1=NC2CC2=NCC1

| product | barrier (kcal/mol) | reaction energy (kcal/mol) | kind |
|---|---|---|---|
| [C-]#[N+]CC/C=N\C=C | 36.1 ± 0.6 | -6.5 ± 0.6 |  |
| C1=N[C@@]23C[C@@H]2N3CC1 | 64.8 ± 0.6 | 17.0 ± 0.6 |  |